Computed reactions and their energies (gas phase, no zero-point energy; relative to separate molecules; products apart, ions in contact; closed-shell steps only; ±0.6 kcal/mol)

reaction, reaction energy (kcal/mol)
OB1C[C@H]2COCC[C@@H]12 -> OBCC1C=CCOC1 | 2.3
OB1C[C@H]2COCC[C@@H]12 -> OB1CC/C=C\CCO1 | -39.1
OB1C[C@H]2COCC[C@@H]12 -> OB1CC(C2CC2)CO1 | -37.0
OB1C[C@H]2COCC[C@@H]12 -> C=C[C@H]1B(O)C[C@H]1CO | 9.8
OB1C[C@H]2COCC[C@@H]12 -> C=C1CB(O)C1CCO | 6.8
N/C=C1/CC1Br.O=C=NC(=O)O -> N=C[C@H]1C[C@@H]1Br.O=C=NC(=O)O | -12.0
CC[C@H](CO)[C@@H](C)S -> CC=S.CCCCO | 23.2
CC[C@H](CO)[C@@H](C)S -> C.CCC(C=S)CO | 18.9
CC[C@H](CO)[C@@H](C)S -> C=O.CCCC(C)S | 19.3
CC[C@H]1C(=O)[C@@H]2CN1CCO2 -> CC[C@@H]1N2C[C@H]3O[C@@H](C2)[C@]31O | 12.3
FC1=C2OCC2O1 -> O=C(F)C1=CCO1 | -73.4
FC1=C2OCC2O1 -> C=COC(F)=C=O | -44.2
C=N[C@]1(C)OCN[C@H]1F -> C=NC1(C)C=NCO1.F | 8.8
C=N[C@]1(C)OCN[C@H]1F -> C=O.CC1=NCNC1F | 10.8
C=N[C@]1(C)OCN[C@H]1F -> C/N=C(\C)C(F)NC=O | -15.2
C=N[C@]1(C)OCN[C@H]1F -> C/N=C(/C)OC/N=C\F | 7.9
C=N[C@]1(C)OCN[C@H]1F -> C=N[C@@H](F)[C@@](C)(O)N=C | 10.7
CCOC(Br)Br.N=C1C=COC1 -> CCO[C]Br.[Br-].[NH2+]=C1C=COC1 | 20.2
CCOC(Br)Br.N=C1C=COC1 -> CC(/C=C\C(=N)CO)OC(Br)Br | -7.4
O=C(Cl)C1=CC2COCC2=N1 -> O=C(Cl)C1=NC2COCC2=C1 | 0.3
O=C(Cl)C1=CC2COCC2=N1 -> O=C(Cl)C1=NC2=C(COC2)C1 | 0.1
O=C(Cl)C1=CC2COCC2=N1 -> O=C(Cl)C1=N[C@]23CO[C@H]2[C@@H]3C1 | 29.1